Easiest reactions found, calculated (gas phase, no zero-point energy; relative to separate molecules; machine-learned potential, ±0.9 kcal/mol)

From C1=CCC=C1.O=C(O)COc1ccccc1
  O=C(O)COC1=C[C@H]2C=C[C@@H]1[C@H]1CC=C[C@@H]21   barrier 32.6 kcal/mol; ΔE 0.5 kcal/mol  ([4+2] cycloaddition)
  O/C(=C\Oc1ccccc1)OC1CC=CC1   barrier 50.5 kcal/mol; ΔE 11.4 kcal/mol  (addition)

From C1=CCC=C1.C[Si](C)(C)CC(=O)O
  C[Si](C)(C)CC(=O)OC1CC=CC1   barrier 39.0 kcal/mol; ΔE -12.5 kcal/mol  (addition)
  C[Si](C)(C)[C@H](C(=O)O)[C@H]1C=CCC1   barrier 51.1 kcal/mol; ΔE -16.6 kcal/mol  (addition)
  C[Si](C)(C)CC(=O)[C@H]1CC=C[C@H]1O   barrier 56.2 kcal/mol; ΔE -1.5 kcal/mol
  C[Si](C)(C)CC(=O)[C@H]1C=C[C@@H](O)C1   barrier 59.2 kcal/mol; ΔE -3.5 kcal/mol